Calculated relative energies of isomers, kcal/mol (gas phase, electronic energies; best shapes found)

C[C@]1(F)C(F)=C(Cl)C[C@@H]1N < C=C(F)/C(F)=C(/Cl)CCN < C/C(F)=C(F)\C(Cl)=C\CN < C=C(Cl)/C(F)=C(/F)CCN < NCCC1(Cl)CC(F)=C1F < C=C(F)[C@]1(F)[C@@H](Cl)[C@@H]1CN
0.0, 21.6 ± 0.7, 22.0 ± 0.7, 25.0 ± 0.7, 27.8 ± 0.7, 33.1 ± 0.7

---

C=C1COC=C1O < O=CC(O)=C1CC1 < O=C1C(O)C12CC2 < O/C=C(/O)C1=CC1
0.0, 9.6 ± 0.3, 36.7 ± 0.3, 38.7 ± 0.3

---

C[C@H]1CCO[C@]1(C)C#N < C/C(C#N)=C(/C)CCO < CC(=C=N)C(C)CC=O
0.0, 6.1 ± 0.6, 25.5 ± 0.6

---

CCP1CCON1C < C=CP(CC)N(C)O < CC/P=C/CONC
0.0, 12.3 ± 0.6, 28.3 ± 0.6

---

CC1OB(O)CC1=O < CC1=C(O)CB(O)O1 < CC(=O)C1CB(O)O1 < C=C(OBO)C(C)=O < CC(=O)/C(O)=C/BO < CC(=O)C(=O)CBO < CC1(O)OBCC1=O < C=C(O)C(=O)CBO
0.0, 12.4 ± 0.6, 19.5 ± 0.6, 25.4 ± 0.6, 41.5 ± 0.6, 41.9 ± 0.6, 43.3 ± 0.6, 49.7 ± 0.6

---

FC/[O+]=C/Cl < F/C=[O+]/CCl < C=[O+]C(F)Cl
0.0, 1.6 ± 0.3, 10.2 ± 0.3